Calculated reaction path (gas phase, no zero-point energy; from a machine-learned potential, ±0.5 kcal/mol)

CC#CCOCCl → C=C=CC.O=CCl

14
reactant, positions in Å
C 0.12 -0.21 1.57
O -0.63 1.00 1.69
C -1.70 1.09 0.84
C 0.67 -0.41 0.23
C 1.12 -0.58 -0.88
C 1.68 -0.80 -2.21
Cl -3.03 -0.07 1.28
H 0.92 -0.13 2.30
H -0.51 -1.06 1.84
H -2.12 2.08 0.95
H -1.45 0.86 -0.19
H 1.93 0.15 -2.68
H 2.58 -1.40 -2.15
H 0.97 -1.32 -2.85

14
transition state, 46.7 kcal/mol above the reactant
C 1.11 -0.40 1.65
O -0.58 -1.35 1.49
C -1.31 -0.97 0.54
C 1.20 0.23 0.45
C 0.53 0.42 -0.60
C 0.38 1.09 -1.91
Cl -2.55 0.32 0.90
H 0.85 0.17 2.53
H 1.68 -1.30 1.83
H -1.76 -1.71 -0.12
H -0.56 -0.31 -0.32
H -0.57 1.63 -1.95
H 0.40 0.37 -2.72
H 1.19 1.80 -2.05

14
product, -0.3 kcal/mol relative to the reactant
C 1.18 -0.12 1.16
O -1.30 -2.24 2.80
C -1.62 -1.69 1.81
C 0.63 0.15 0.01
C 0.07 0.43 -1.14
C 0.66 1.36 -2.16
Cl -2.66 -0.26 1.80
H 0.96 0.47 2.04
H 1.87 -0.95 1.27
H -1.35 -1.96 0.79
H -0.88 -0.03 -1.38
H -0.03 2.18 -2.38
H 0.86 0.84 -3.10
H 1.60 1.78 -1.80

Changing bonds at start, saddle and product (Å; atoms numbered as listed): C1–O2 1.43, 1.94, 3.65; C3–H11 1.09, 1.31, 3.67; C5–H11 3.02, 1.35, 1.09